Isomers, calculated energies in kJ/mol (gas phase, electronic energies; best shapes found; from a machine-learned potential, ±2 kJ/mol)

CC(=O)C(=O)Br  0
C=C(O)C(=O)Br  19
O=C1CC1(O)Br  180
C=C1OC1(O)Br  194

---

C=C(C#N)C(C)Br  0
C[C@@]1(C#N)C[C@@H]1Br  40
C[C@@H]1C[C@]1(Br)C#N  45
C=C1C(=N)CC1Br  94
C=C1[C]NCC1Br  159
C=C1C(=N)C1(C)Br  202

---

CNC(=O)C(=O)/C=N\O  0
CNC1(O)ON=CC1=O  48
CNC(=O)/C(O)=C/N=O  58
CNC(=O)C(=O)CN=O  63
CNC(=O)C1(O)C=NO1  65

---

FC1(F)NCC1Br  0
C=NCC(F)(F)Br  21
FC(F)=CNCBr  35
F[C@@H]1CN[C@@]1(F)Br  42
FC1(F)NC1CBr  45
FC(F)(Br)C1CN1  55
[CH2-]/[NH+]=C/C(F)(F)Br  132

---

CCc1oc(C)c(C)c1C  0
C/C=C/C(C)=C(/C)C(C)=O  79
C=C/C=C(C)\C(C)=C(\C)O  107
C/C=C1/C(C)=C(C)C1(C)O  131
C/C=C1\[C@@H](C)[C@]1(C)C(C)=O  145
CC=C=C(C)/C(C)=C(/C)O  166
CCC1=C(C)C1(C)C(C)=O  176
C=C(O)C1(C)C(C)=C1CC  230

---

C/C=C(\C)C/C=C/N  0
CC[C@]1(C)C[C@@H]1C=N  12
CC(C=N)C1(C)CC1  25
C[C@@H]1[C@H](N)[C@H]2C[C@@]12C  60
C=C1C[C@@H]1[C@@H](N)CC  88
CC(CN)C1(C)C=C1  161

---

CCC/C(C)=C1/C=CC=[S+]1  0
C[C@@H]1CCC[C@H]2C=CC1=[S+]2  87
C[C@@H]1C[C@@H](C)[C@H]2C=CC1=[S+]2  160

---

C/C(Cl)=C(\C)Br  0
CC(C)=C(Cl)Br  10
C[C@@H]1C[C@]1(Cl)Br  53

---

C/C=C\CC(=O)/C(O)=C/C  0
C=C[C@@]1(O)C(=O)C[C@@H]1CC  56
CC[C@H]1CC(=O)[C@@]12O[C@@H]2C  85

---

[C-]#[N+]C(=C=C)C(N)=O  0
[C-]#[N+]C(=C=O)C(=C)N  33
[C-]#[N+]C1(C=O)C=C1N  124